Isomers, calculated energies in kcal/mol (electronic energies, gas phase; best shapes found; machine-learned potential)

| isomer | energy |
|---|---|
| CC1(O)CCOC(=O)N1 | 0.0 |
| CC1(O)CCOC(O)=N1 | 11.5 ± 0.6 |
| CC(O)(CCO)N=C=O | 13.0 ± 0.6 |
| CC(=O)CCOC(=N)O | 19.9 ± 0.6 |
| C=CC(C)(O)N=C(O)O | 25.1 ± 0.6 |

| isomer | energy |
|---|---|
| C[C@H](F)[C@]1(SP)N=CCS1 | 0.0 |
| CC(F)C1=NCC[S+]1P[S-] | 3.5 ± 0.7 |
| CC(F)C(=S)/N=C\CSP | 16.4 ± 0.7 |
| CC(F)/C(=N/CC=S)SP | 21.8 ± 0.7 |
| C/C(F)=C(\N=C/CS)SP | 23.4 ± 0.7 |

| isomer | energy |
|---|---|
| C=Cc1ccco1 | 0.0 |
| C=CC=C=CC=O | 29.8 ± 0.3 |
| C=C=C/C=C\C=O | 31.2 ± 0.4 |
| C=C=C1C=CCO1 | 33.8 ± 0.3 |
| C=C=C=C/C=C\O | 43.3 ± 0.3 |
| C=C=C=CCC=O | 44.0 ± 0.3 |
| C1=CC2CC=C2O1 | 45.6 ± 0.3 |
| C1=CC2(C=C2)OC1 | 52.4 ± 0.3 |
| O=CC1C=C=CC1 | 69.0 ± 2.0 |
| C1=CC2CC=C1O2 | 75.3 ± 0.3 |

| isomer | energy |
|---|---|
| CS(=O)/C=C/CC#N | 0.0 |
| C[S+](O)/C=C/[CH-]C#N | 15.1 ± 0.6 |
| [CH2-][S+](O)/C=C/CC#N | 28.8 ± 0.6 |
| C[S+](O)/[C-]=C/CC#N | 37.0 ± 0.6 |

| isomer | energy |
|---|---|
| C[C@@H]1OC(O)=C[C@@H]1O | 0.0 |
| C[C@H](O)[C@@H](O)C=C=O | 9.1 ± 0.3 |
| CC(O)C=C=C(O)O | 30.1 ± 0.3 |
| C[C@H](O)[C@@H](O)C#CO | 40.5 ± 0.3 |

| isomer | energy |
|---|---|
| CCCC(=O)C(C)B(C)C | 0.0 |
| CCC(=O)C(CC)B(C)C | 0.5 ± 0.7 |
| CCC(=O)CC(C)B(C)C | 2.6 ± 0.7 |
| CC/C=C(\O)C(C)B(C)C | 12.2 ± 0.7 |

| isomer | energy |
|---|---|
| CCP(C)[C@H](C)[C@H](O)[Si@@H](C)F | 0.0 |
| CCP(C)[C@H](C)C[Si@@H](O)CF | 15.9 ± 0.8 |
| CCP(C)[C@H](C)[C@H](O)[SiH2]CF | 63.4 ± 0.8 |

| isomer | energy |
|---|---|
| NCC(C=O)Cc1cccs1 | 0.0 |
| O=C[C@H]1CN[C@]2(CC=CS2)C1 | 6.9 ± 0.8 |
| NCC1=COC2(CC=CS2)C1 | 17.5 ± 0.8 |
| NC[C@H]1C[C@]2(C=CCS2)C1=O | 18.1 ± 0.8 |
| N[C@H]1[C@H](C=O)C[C@]12C=CCS2 | 19.3 ± 0.8 |

| isomer | energy |
|---|---|
| C=CCC1CCC=CNC1 | 0.0 |
| C[C@H]1C=C=CC[C@H](CN)C1 | 21.3 ± 0.7 |
| C#CCCC(CN)CC=C | 29.1 ± 0.7 |

| isomer | energy |
|---|---|
| CCC1C=NSC1 | 0.0 |
| CC/C(C)=C/N=S | 28.2 ± 2.1 |
| CCC1[C]NSC1 | 35.3 ± 0.5 |
| C=C(CC)CN=S | 39.1 ± 2.1 |
| CCC1=CN=[SH]C1 | 41.0 ± 0.5 |